Loss of water, calculated barrier and reaction energy (electronic energies, gas phase; products apart; closed-shell steps only; ±0.6 kcal/mol)

(barrier, reaction energy; kcal/mol)
CC1=CC(O)NS1>>Cc1ccns1.O  38.8  -15.2
CNC1(O)CON1>>C/N=C1/CON1.O  53.1  12.1
C[C@]1(OC[C@@H](N)O)CO1>>CC1(OCC=N)CO1.O  55.1  15.0
C=C(S)C(C)(C)C(N)O>>C=C(S)C(C)(C)C=N.O  56.0  12.4
N=C(C(=O)C(N)(O)F)C(F)=S>>N=C(F)C(=O)C(=N)C(F)=S.O  69.0  19.9
O[C@H]1OC[C@]1(O)CP>>O.OC1OC/C1=C\P  70.1  18.6
C=N[C@]1(O)CS[C@H](C#CCl)O1>>C=NC1=CSC(C#CCl)O1.O  70.2  17.5
C=NC1(C(C)(O)CC)CC1>>C=NC1(C(=C)CC)CC1.O  70.7  15.2
NSC1(O)CC=C1CO>>NSC1=CC=C1CO.O  84.9  48.4
NSC1(O)CC=C1CO>>C=C1C=CC1(O)SN.O  91.3  14.7